Calculated relative energies of isomers, kJ/mol (gas phase, no zero-point energy; best shapes found; machine-learned potential)

isomer,energy
Cc1ccc(C=[N+]=[N-])o1,0
CC#CC1NN=CC1=O,76 ± 3
CC#CCC(=O)C=[N+]=[N-],93 ± 3
CC#CCc1cnno1,120 ± 3
CC#CC/N=N\C=C=O,214 ± 3

---

isomer,energy
C/C=C(/CC=O)OC(C)F,0
C/C=C(/C=C/O)OC(C)F,20 ± 3
C=C[C@@]1(O[C@H](C)F)C[C@H]1O,85 ± 3

---

isomer,energy
C=CC1SB1NC,0
C/C=C1/SB1NC,10 ± 2
CN1BC(=S)CC1,12 ± 2
C=CC(=S)BNC,49 ± 2
C=C=C(S)BNC,100 ± 2
C=C/C(S)=[BH-]/[NH+]=C,169 ± 9

---

isomer,energy
CC1C=C(S)CC1,0
C/C=C/C(=S)CC,41 ± 2
CC1CC2(CC2)S1,102 ± 2
C/C=C/C1(S)CC1,103 ± 2
CCC1SC12CC2,118 ± 2